Calculated reactions (electronic energies, gas phase; closed-shell steps only)

Reactions of C=CC(C)C(=C)C(=O)CC
- C=C=C(CC)OC/C=C/C: barrier 66.4 ± 0.4 kcal/mol  ([3,3] sigmatropic shift)
- CCC(=O)C1=C(C)CCC1: barrier 71.0 ± 0.4 kcal/mol
- C=C[C@@H]1C[C@@]1(C)C(=O)CC: barrier 78.6 ± 2.0 kcal/mol
Reactions of [BH3-][O+]1CC1c1ccc(C)cc1
- BOCCc1ccc(C)cc1: barrier 27.9 ± 0.8 kcal/mol
- BO.C=Cc1ccc(C)cc1: barrier 45.1 ± 0.8 kcal/mol